Computed reactions, easiest found (gas phase, electronic energies; reactants and products apart; from a machine-learned potential, ±0.018 eV)

BC.NCCN

| product | barrier (eV) | reaction energy (eV) |
|---|---|---|
| CBC(N)CN.[H][H] | 0.99 | 0.16 |
| BC(N)CN.C | 1.36 | 0.01 |
| C=N.C[BH2-]C[NH3+] | 2.15 | 1.05 |

* * *

C=C(C)CN.C=P(C)(C)C

| product | barrier (eV) | reaction energy (eV) |
|---|---|---|
| CC1(CN)CP(C)(C)(C)C1 | 1.34 | -0.35 |